CC(=O)COC(C)=O with 6 partners: lowest computed barriers found (electronic energies, gas phase; reactants and products apart; machine-learned potential, ±3 kJ/mol)

barrier and reaction energy in kJ/mol
dimethylamine → CC(=O)CO.CC(=O)N(C)C   132   -20
1-methoxybutadiene → C=CCC(OC)OC(=C)COC(C)=O   175   2
1,3-butadiene → C=CCCOC(=C)COC(C)=O   186   -2
ammonia → CC(=O)OCC(C)(N)O   127   -45
methanethiol → CSC(C)(O)COC(C)=O   152   -56
imidazole → CC(=O)OC[C@@](C)(O)[C@@H]1C=NC=N1   177   1